Reactions found by calculation (gas phase, no zero-point energy; products apart; closed-shell steps only)

COC[C@@H](C)[C@H](O[SH:3])[C:2](C)=[CH2:1] → COC[C@@H](C)[C@@H]1O[S:3][CH2:1][C@@H:2]1C (rearrangement): broken S3-H4; formed C1-S3, C2-H4; Ea = 59.9 ± 2.2 kcal/mol, ΔE -18.2 ± 0.8 kcal/mol

COC[C@@H](C)[C@H](O[SH:3])[C:2](C)=[CH2:1] → COC[C@@H](C)[C@@H]1O[S:3][CH2:1][C@H:2]1C (rearrangement): broken S3-H4; formed C1-S3, C2-H4; Ea = 71.2 ± 0.8 kcal/mol, ΔE -17.3 ± 0.8 kcal/mol

C=[C:1](C)[C@@H:2](OS)[C@H:3](C)COC → C=[CH:1]C.COC/[C:3](C)=[CH:2]/OS (loss of propene): broken C1-C2, C3-H4; formed C1-H4; Ea = 78.2 ± 0.8 kcal/mol, ΔE 25.1 ± 0.8 kcal/mol

COC[C@H]([C@H](OS)[C:2](C)=[CH2:1])[CH3:3] → COC[C@@H]1[C@H](OS)[C@H:2](C)[CH2:1][CH2:3]1 (rearrangement): broken C3-H4; formed C1-C3, C2-H4; Ea = 108.2 ± 0.8 kcal/mol, ΔE -15.0 ± 0.8 kcal/mol

C[C@@]1([C@H:2]([CH3:1])[OH:3])C[C@H]1O → C[C@@]1([CH:2]=[CH2:1])C[C@H]1O.[OH2:3] (loss of water): broken C1-H4, C2-O3; formed O3-H4; Ea = 68.5 ± 0.3 kcal/mol, ΔE 14.8 ± 0.3 kcal/mol

C[C@H](O)[C@@:1]1([CH3:2])[C@H](O)[CH2:3]1 → C[C@H](O)[C:1]([C@H](O)[CH3:3])=[CH2:2] (rearrangement): broken C1-C3, C2-H4; formed C3-H4; Ea = 73.4 ± 0.3 kcal/mol, ΔE -7.6 ± 0.3 kcal/mol

C[C@H](O)[C@]1(C)[CH2:1][C@H:2]1[OH:3] → CC(O)C1(C)[CH:1]=[CH:2]1.[OH2:3] (loss of water): broken C1-H4, C2-O3; formed O3-H4; Ea = 85.0 ± 0.3 kcal/mol, ΔE 37.5 ± 0.3 kcal/mol

C[C@@]1([C@H:2]([CH3:1])[OH:3])C[C@H]1O → C[C@@]1([CH:2]=[O:3])C[C@H]1O.[CH4:1] (loss of methane): broken C1-C2, O3-H4; formed C1-H4; Ea = 86.6 ± 0.3 kcal/mol, ΔE 8.8 ± 0.3 kcal/mol

C[C@H]1C(=[CH2:1])[O:2][N:3]2C=[CH:4][C@H]1C2 → C[C@H]1C(=[O:2])[CH2:1][C@H:4]2C=[N:3]C[C@@H]12 ([3,3] sigmatropic shift): broken O2-N3; formed C1-C4; Ea = 9.0 ± 0.7 kcal/mol, ΔE -64.3 ± 0.7 kcal/mol

C[C@H:4]1C(=[CH2:1])ON2C[C@@H]1[CH:3]=[CH:2]2 → C[C:4]1=C2ON3C[C@@H]1[CH2:3][C@H:2]3[CH2:1]2 (rearrangement): broken C4-H5; formed C1-C2, C3-H5; Ea = 80.1 ± 0.7 kcal/mol, ΔE 31.1 ± 0.7 kcal/mol